Calculated barriers (electronic energies, gas phase; relative to separate molecules; closed-shell steps only; machine-learned potential, ±2 kJ/mol)

Reactions of FCC(F)F.NN

| product | barrier (kJ/mol) |
|---|---|
| F.NNCC(F)F | 249 |